Isomers by computed energy, kcal/mol (gas phase, electronic energies; best shapes found; ±0.7 kcal/mol)

C[C@@H]1CCS[C@](C)(Cl)C1=N < C[C@H](Cl)SCC[C@@H](C)C#N < CCCCSC(C)(Cl)C#N < C=C(Cl)C(=N)C(C)CCS < C/C(Cl)=C(\N)C(C)CC=S < C=C[C@@H](C)C(=N)[C@](C)(S)Cl
0.0, 1.8, 9.8, 20.0, 20.7, 22.5

---

C/C=C(\[S-])C1=[NH+]CCO1 < C[C@@H]1C(=S)[C@]12NCCO2 < CC1C(=S)/C1=N\CCO
0.0, 28.1, 41.2